Isomers, calculated energies in kJ/mol (electronic energies, gas phase; best shapes found; from a machine-learned potential, ±2 kJ/mol)

N=CCNC=N < C1=CNNCN1 < C=NNCC=N
0, 99, 133

---

CC(C)(C)C1(F)CCC1=O < CC(C)(C)[C@H]1C[C@@]1(F)C=O < CC(C)(C)CCC(F)=C=O
0, 54, 76